Isomers, calculated energies in kcal/mol (gas phase, no zero-point energy; best shapes found)

CC(N)(N)SC1=CNO1 < CC(N)(N)S[C]/C=N\O < CC(N)(N)[SH+]C1=C[N-]O1
0.0, 15.9 ± 0.6, 39.6 ± 0.6

---

CC#CCCC(=O)[O-] < CC1=[C-]CCC(=O)O1 < CC#CC/C=C(\[O-])O < C=C=C(C)OC(=C)[O-] < CC1=C=CCC1([O-])O
0.0, 23.4 ± 0.5, 24.4 ± 0.3, 37.0 ± 0.4, 61.6 ± 0.4

---

C[C@@H]1[C@H](F)CC[C@]1(C)O < CCC(F)CCC(C)=O < CC[C@@H](F)[C@@H](C)C(C)=O < CCC(F)/C(C)=C(/C)O
0.0, 2.8 ± 0.6, 3.6 ± 0.6, 13.6 ± 0.6

---

C=C(C#N)CO < N=C=C1COC1 < C1=NC12COC2
0.0, 41.8 ± 0.4, 55.0 ± 0.4

---

C#C/C(COCC)=N/N < NNC1=C=CCCOC1 < C=C=C(COCC)N=N
0.0, 5.1 ± 0.6, 5.5 ± 0.6

---

CC/C(C)=C(\CC)C(N)CC < CC[C@@H](C)[C@@]1(CC)N[C@@H]1CC < CC[C@@H](C)C1([C@H](N)CC)CC1
0.0, 8.7 ± 0.8, 10.0 ± 0.8

---

CC(C)(N)/C(S)=C/N < CC(C)(N)C(S)C=N < CC1(C)NC1(S)CN
0.0, 2.1 ± 0.6, 16.2 ± 0.6

---

O=C(Cl)CO/N=C(/F)Br < O=C(Cl)CO/N=C(\F)Br < O=NC(F)(Br)C(=O)CCl < O=N[C@]1(F)OC[C@]1(Cl)Br < O=N[C@@](F)(Br)[C@@]1(Cl)CO1
0.0, 2.4 ± 0.6, 18.9 ± 0.6, 31.8 ± 0.6, 38.8 ± 0.6

---

C#CC(CC)C(=O)ON < C#C[C@@H](CC)[C@]1(O)NO1 < CCC1=C=COC1ON
0.0, 20.3 ± 0.6, 53.6 ± 0.6

---

C#C[SiH2][C@@]1(C)NC(C)=C[C@H]1C < C#C[SiH2][C@@]1(C)N/C(=C/C)[C@H]1C < C#C[SiH2][C@@](C)(N)[C@H](C)C#CC
0.0, 21.1 ± 0.8, 27.6 ± 0.8